Retro-[4+2] cycloaddition, calculated (electronic energies, gas phase; products apart; closed-shell steps only; ±3 kJ/mol)

barrier, reaction energy in kJ/mol
C[C@H]1N=CN(C)C[C@@H]1CF | C/C=N/C=N/C.C=CCF | 265 | 173
C=C1C=C(O)OC2COCN12 | C1=NCOC1.C=C=CC(=O)O | 144 | 89
C/C=C(\C)CC1CC2=CN2N1 | C/C=C(\C)CC=N.C=C1C=N1 | 95 | -61
C[C@H]1NC=C(F)C[C@@H]1F | C/C=C/F.C=C(F)C=N | 273 | 158
NC1=C(/N=C/Cl)CCNN1S | C=C(/N=C/Cl)/C(N)=N/S.C=N | 148 | 29
CBN/N=C1\C=C=CSC1 | C#CC=C=NNBC.C=S | 230 | 173
CC1=C(N)COC(C)O1 | C=C(N)C(C)=O.CC=O | 154 | 28
CC1=C=C2C(=O)C2CO1 | C=O.CC#CC1=CC1=O | 154 | -7
C[C@H]1C=CSC[C@@]1(S)Cl | C/C=C/C=S.C=C(S)Cl | 230 | 168
OC1CCC=C=C1F | C=CC#CF.C=CO | 237 | 131